Calculated relative energies of isomers, kJ/mol (electronic energies, gas phase; best shapes found; ±2 kJ/mol)

C=C1CC(CC)C1=N  0
C[C@@H]1C(=N)[C@@]2(C)C[C@@H]12  16
C=C1C[C@H]2[C@H](C)[C@@]12N  58
C=C=C(N)C(C)C=C  59